Calculated reaction energies (gas phase, no zero-point energy; reactants and products apart; closed-shell steps only; ±0.5 kcal/mol)

product, reaction energy (kcal/mol)

**C[C@@]12NN1[C@H]2F.PC1C=CN1**
C[C@]12[C@H](F)N1N2[C@@H]1C[C@@H](P)N1	-27

**NC#CC(F)CF**
NC(F)=C=CCF	-2
F.NC#C/C=C/F	10
F.N=C=C=CCF	14
C=C(F)C#CN.F	9
N=C=CC(F)CF	-13
N/C(F)=C1/CC1F	-1
NC(=C=CF)CF	-2